Isomers by computed energy, kcal/mol (electronic energies, gas phase; best shapes found; from a machine-learned potential, ±0.5 kcal/mol)

| isomer | energy |
|---|---|
| C=C/C(C)=C(\C)Cl | 0.0 |
| C=C(Cl)/C(C)=C\C | 2.9 |
| C=C1CCC1(C)Cl | 7.1 |
| C=C(Cl)C1(C)CC1 | 10.0 |
| C=C1CC1(C)CCl | 20.6 |